Computed reactions, easiest found (gas phase, electronic energies; relative to separate molecules; products apart, ions in contact; closed-shell steps only)

# N#CC(C=O)C(=O)F

| product | barrier (kJ/mol) | reaction energy (kJ/mol) |
|---|---|---|
| N#C/C(=C/O)C(=O)F | 228 ± 2 | -50 ± 2 |
| F.N#CC(=C=O)C=O | 236 ± 2 | 69 ± 2 |
| N#C/C(C=O)=C(/O)F | 256 ± 2 | -13 ± 2 |
| N=C=C(C=O)C(=O)F | 298 ± 2 | 29 ± 2 |
| N#C/C(=C\O)C(=O)F | 299 ± 9 | -35 ± 2 |

# COC(=O)c1ccc[nH]1

| product | barrier (kJ/mol) | reaction energy (kJ/mol) |
|---|---|---|
| CO/C(O)=C1\C=CC=N1 | 134 ± 3 | 114 ± 3 |
| COC(=O)C1=NCC=C1 | 224 ± 3 | 90 ± 3 |
| COC(=O)C1C=CC=N1 | 232 ± 3 | 103 ± 3 |
| C=O.O=C=C1CC=CN1 | 393 ± 3 | 313 ± 3 |
| C=O.O[C]c1ccc[nH]1 | 426 ± 3 | 358 ± 3 |

# CC#CC1[BH2-][OH+]1.CC1(N)NBS1

| product | barrier (kJ/mol) | reaction energy (kJ/mol) |
|---|---|---|
| C/C=C(/B1N[C@@](C)(N)S1)[C@H]1[BH2-][OH+]1 | 122 ± 4 | -182 ± 4 |

# CC[Si](C)(CN)OC

| product | barrier (kJ/mol) | reaction energy (kJ/mol) |
|---|---|---|
| CC[Si](C)(N)COC | 314 ± 2 | 47 ± 2 |
| CC[Si](C)(O)CNC | 314 ± 2 | -34 ± 2 |
| C=O.CC[SiH](C)CN | 329 ± 2 | 210 ± 2 |
| C[CH-][Si](C)([NH2+]C)OC | 381 ± 2 | 148 ± 2 |

# NCCC1=CC1O

| product | barrier (kJ/mol) | reaction energy (kJ/mol) |
|---|---|---|
| NCC/C=C/C=O | 168 ± 2 | -154 ± 2 |
| C=C(C=O)CCN | 168 ± 2 | -156 ± 2 |
| C=C1CC1O.C=N | 231 ± 2 | 82 ± 2 |
| NCC=C1C=C1.O | 284 ± 2 | 106 ± 2 |
| C=N.CC1=CC1O | 438 ± 2 | 101 ± 2 |

# FC(F)C(Cl)C[S-]

| product | barrier (kJ/mol) | reaction energy (kJ/mol) |
|---|---|---|
| FC(F)C1CS1.[Cl-] | 53 ± 2 | -24 ± 2 |
| F[C@@H]1SC[C@H]1Cl.[F-] | 181 ± 2 | 143 ± 2 |
| FC(F)[C-](Cl)CS | 182 ± 2 | 152 ± 2 |
| C=S.FC(F)[CH-]Cl | 264 ± 2 | 254 ± 2 |

# CSN(C)C=N.N=C=C(O)CS

| product | barrier (kJ/mol) | reaction energy (kJ/mol) |
|---|---|---|
| CSN(C)C(N)C(=N)C(=O)CS | 76 ± 4 | -146 ± 4 |

# C1=COCSNN1

| product | barrier (kJ/mol) | reaction energy (kJ/mol) |
|---|---|---|
| N=CC1NSCO1 | 142 ± 9 | -118 ± 2 |
| [C]1COCSNN1 | 247 ± 2 | 132 ± 2 |